Calculated reactions (gas phase, no zero-point energy; products apart; closed-shell steps only)

reactant: CC(=O)N[C@@H]1CC[C@H:1]([C:2](=O)[OH:3])C1
product: CC(=O)NC1CC[CH2:1]C1.O=[C:2]=[O:3]
bonds: broken C1–C2, O3–H4; formed C1–H4
barrier: 76 ± 1 kcal/mol
reaction energy: -1 ± 1 kcal/mol

reactant: CC(=O)N[C@H]1C[C@@H:3](C(O)=[O:4])[CH2:1][CH2:2]1
product: CC(=O)NC(C[CH:3]=C(O)[OH:4])[CH:2]=[CH2:1]
bonds: broken C1–C3, C2–H5; formed O4–H5
barrier: 79 ± 1 kcal/mol
reaction energy: 44 ± 1 kcal/mol

reactant: O=C(O)[C@H]1CC[C@@H]([NH:1][C:2](=O)[CH3:3])C1
product: O=C(O)[C@H]1CC[C@@H]([N:1]=[C:2]=O)C1.[CH4:3]
bonds: broken N1–H4, C2–C3; formed C3–H4
barrier: 87 ± 1 kcal/mol
reaction energy: 17 ± 1 kcal/mol

---

reactant: CC([O:3][C@H:2]1C[C@H](C)C[CH2:1]1)=[O:4]
product: CC(=[O:3])[OH:4].CC1C[CH:1]=[CH:2]C1
bonds: broken C1–H5, C2–O3; formed O4–H5
barrier: 48 ± 1 kcal/mol
reaction energy: 16 ± 1 kcal/mol

reactant: CC([O:3][C@@H:2]1CC[C@@H](C)[CH2:1]1)=[O:4]
product: CC(=[O:3])[OH:4].CC1CC[CH:2]=[CH:1]1
bonds: broken C1–H5, C2–O3; formed O4–H5
barrier: 53 ± 1 kcal/mol
reaction energy: 16 ± 1 kcal/mol

reactant: C[C@@H]1CC[C@@H](OC([CH3:1])=[O:2])C1
product: C[C@@H]1CC[C@@H](OC(=[CH2:1])[OH:2])C1
bonds: broken C1–H3; formed O2–H3
barrier: 74 ± 1 kcal/mol
reaction energy: 26 ± 1 kcal/mol

reactant: C[C@@H]1CC[C@@H]([O:1][C:2](=O)[CH3:3])C1
product: C[C@@H]1CC[C@@H]([OH:1])C1.O=[C:2]=[CH2:3]
bonds: broken O1–C2, C3–H4; formed O1–H4
barrier: 77 ± 1 kcal/mol
reaction energy: 41 ± 1 kcal/mol

---

reactant: C[C@@H]1CC[C@H:1]([CH2:3]C#[N:4])[CH2:2]1
product: C(=[CH2:3])=[NH:4].CC1CC[CH:1]=[CH:2]1
bonds: broken C1–C3, C2–H5; formed N4–H5
barrier: 70 ± 1 kcal/mol
reaction energy: 50 ± 1 kcal/mol

reactant: C[C@@H]1C[CH2:1][C@H:2]([CH2:3]C#[N:4])C1
product: C(=[CH2:3])=[NH:4].CC1C[CH:1]=[CH:2]C1
bonds: broken C1–H5, C2–C3; formed N4–H5
barrier: 73 ± 1 kcal/mol
reaction energy: 50 ± 1 kcal/mol

reactant: C[C@@H]1CC[C@H]([CH2:1]C#[N:2])C1
product: C[C@@H]1CC[C@H]([CH:1]=C=[NH:2])C1
bonds: broken C1–H3; formed N2–H3
barrier: 94 ± 1 kcal/mol
reaction energy: 28 ± 1 kcal/mol

reactant: C[C@H]1C[C@@H](C[C:2]#[N:3])C[CH2:1]1
product: C[C@H]1C[C@@H]2C[C@H:1]1[C:2](=[NH:3])C2
bonds: broken C1–H4; formed C1–C2, N3–H4
barrier: 98 ± 1 kcal/mol
reaction energy: 5 ± 1 kcal/mol

reactant: C[C@@H]1CC[C@H:1]([CH2:2][C:3]#N)C1
product: CC1CC[C:1](=[CH2:2])C1.N#[CH:3]
bonds: broken C1–H4, C2–C3; formed C3–H4
barrier: 99 ± 1 kcal/mol
reaction energy: 30 ± 1 kcal/mol

---

reactant: CC(=[O:1])[O:2][CH:3]1CCC[CH2:4]1
product: C1C[CH:3]=[CH:4]C1.CC([OH:1])=[O:2]
bonds: broken O2–C3, C4–H5; formed O1–H5
barrier: 48 ± 1 kcal/mol
reaction energy: 15 ± 1 kcal/mol

reactant: C1CCC(OC([CH3:1])=[O:2])C1
product: C1CCC(OC(=[CH2:1])[OH:2])C1
bonds: broken C1–H3; formed O2–H3
barrier: 74 ± 1 kcal/mol
reaction energy: 26 ± 1 kcal/mol

reactant: O=[C:2]([CH3:1])[O:3]C1CCCC1
product: C1CCC([OH:3])C1.O=[C:2]=[CH2:1]
bonds: broken C1–H4, C2–O3; formed O3–H4
barrier: 77 ± 1 kcal/mol
reaction energy: 41 ± 1 kcal/mol

reactant: C[C:2](OC1CCC[CH2:1]1)=[O:3]
product: C[C@@:2]1([OH:3])O[C@H]2CCC[C@H:1]21
bonds: broken C1–H4; formed C1–C2, O3–H4
barrier: 95 ± 2 kcal/mol
reaction energy: 20 ± 1 kcal/mol

reactant: C[C:3](=O)[O:2]C1CC[CH2:1]C1
product: C[C:3](=O)[C@@H:1]1CC[C@H]([OH:2])C1
bonds: broken C1–H4, O2–C3; formed C1–C3, O2–H4
barrier: 102 ± 1 kcal/mol
reaction energy: 9 ± 1 kcal/mol

---

reactant: c1csc([C@H]2CC[C@@H]([C@@H:1]3[CH2:2][O:3]3)C2)c1
product: c1csc([C@H]2CC[C@@H]([C:1]([CH3:2])=[O:3])C2)c1
bonds: broken C1–H4, C2–O3; formed C2–H4
barrier: 62 ± 2 kcal/mol
reaction energy: -29 ± 1 kcal/mol

reactant: c1csc([C@H]2CC[C@@H:1]([C@@H:2]3C[O:3]3)C2)c1
product: c1csc(C2CC/[C:1](=[CH:2]\C[OH:3])C2)c1
bonds: broken C1–H4, C2–O3; formed O3–H4
barrier: 63 ± 1 kcal/mol
reaction energy: -12 ± 1 kcal/mol

reactant: c1c([C@H]2CC[C@@H]([C@@H]3CO3)C2)[s:3][cH:2][cH:1]1
product: C(C([C@H]1CC[C@@H]([C@@H]2CO2)C1)=[S:3])=[C:1]=[CH2:2]
bonds: broken C1–H4, C2–S3; formed C2–H4
barrier: 107 ± 1 kcal/mol
reaction energy: 44 ± 1 kcal/mol

---

reactant: CS[C@H]1C[CH2:1][C@@H:2]([Br:3])C1
product: CSC1C[CH:1]=[CH:2]C1.[BrH:3]
bonds: broken C1–H4, C2–Br3; formed Br3–H4
barrier: 53 ± 1 kcal/mol
reaction energy: 20 ± 1 kcal/mol